[1,3] hydrogen shift, calculated (gas phase, no zero-point energy; closed-shell steps only)

barrier, reaction energy in kcal/mol
C=CCC(=S)OCCC(C)=O → C=C/C=C(/S)OCCC(C)=O: 57 ± 1, 10 ± 1
CCC1=CCC=C=C1C → C=C1C=CCC=C1CC: 45 ± 1, -47 ± 1
CP(C)COC(=S)CS(C)=O → [CH2-][S+](O)CC(=S)OCP(C)C: 51 ± 1, 29 ± 1
CCC1=CNBC1=N → CCc1c[nH]bc1N: 89 ± 1, 56 ± 2
CC(=S)OCC(=O)O → CC([S-])/[O+]=C\C(=O)O: 78 ± 1, 57 ± 2
COC(=S)CCC(C)=O → C=C(O)CCC(=S)OC: 78 ± 1, 12 ± 1
C=C(O)C(N)Br → CC(=O)C(N)Br: 60 ± 1, -13 ± 1
CN(CC=O)OCN → CN(/C=C/O)OCN: 74 ± 1, 9 ± 1
CC(=S)OCS(C)=O → CC(=S)O[CH-][S+](C)O: 50 ± 1, 27 ± 1
NC(=O)CC(=S)OCCF → N=C(O)CC(=S)OCCF: 47 ± 1, 11 ± 1